Computed reactions, easiest found (electronic energies, gas phase; products apart; from a machine-learned potential)

reactant: C[BH2-]O/C(COC)=[O+]\C(C)=O
product: CBOC(=O)COC.CC=O
reaction energy: -23.1 ± 0.8 kcal/mol
barrier: 7.1 ± 0.8 kcal/mol

reactant: C[BH2-]O/C(COC)=[O+]\C(C)=O
product: BOC(C)(COC)OC(C)=O
reaction energy: -30.9 ± 0.8 kcal/mol
barrier: 29.4 ± 0.8 kcal/mol

reactant: C[BH2-]O/C(COC)=[O+]\C(C)=O
product: C=C(OC(C)=O)[OH+][BH2-]C.C=O
reaction energy: 29.0 ± 0.8 kcal/mol
barrier: 68.6 ± 0.8 kcal/mol

reactant: C[BH2-]O/C(COC)=[O+]\C(C)=O
product: C=C(O)/[O+]=C(/COC)O[BH2-]C
reaction energy: 20.5 ± 0.8 kcal/mol
barrier: 80.9 ± 0.8 kcal/mol


reactant: C1CC2(CP1)N=NS2
product: N#N.S=C1CCPC1
reaction energy: -54.8 ± 0.6 kcal/mol
barrier: 21.9 ± 2.1 kcal/mol

reactant: C1CC2(CP1)N=NS2
product: S=N/N=C1\CCPC1
reaction energy: 7.9 ± 0.6 kcal/mol
barrier: 28.4 ± 0.6 kcal/mol


reactant: C/C=C(/S)NCF
product: C/C=C(/[S-])[NH2+]CF
reaction energy: 24.7 ± 0.5 kcal/mol
barrier: 36.4 ± 0.5 kcal/mol

reactant: C/C=C(/S)NCF
product: CCC(=S)NCF
reaction energy: -14.0 ± 0.5 kcal/mol
barrier: 43.4 ± 0.5 kcal/mol

reactant: C/C=C(/S)NCF
product: C=N/C(S)=C\C.F
reaction energy: 13.4 ± 0.5 kcal/mol
barrier: 46.4 ± 0.5 kcal/mol

reactant: C/C=C(/S)NCF
product: CC/C(S)=N/CF
reaction energy: -4.8 ± 0.5 kcal/mol
barrier: 65.2 ± 0.5 kcal/mol

reactant: C/C=C(/S)NCF
product: CC=C=NCF.S
reaction energy: 28.2 ± 0.5 kcal/mol
barrier: 66.5 ± 0.5 kcal/mol


reactant: NC1N=C(N=O)CCN1
product: N.O=NC1=CCNC=N1
reaction energy: 11.6 ± 0.6 kcal/mol
barrier: 45.9 ± 2.1 kcal/mol

reactant: NC1N=C(N=O)CCN1
product: C=C(N=O)/N=C/N.C=N
reaction energy: 29.6 ± 0.7 kcal/mol
barrier: 50.7 ± 0.7 kcal/mol

reactant: NC1N=C(N=O)CCN1
product: N=C/N=C(\CCN)N=O
reaction energy: 15.3 ± 2.1 kcal/mol
barrier: 57.8 ± 0.6 kcal/mol

reactant: NC1N=C(N=O)CCN1
product: NC1=N/C(=N/O)CCN1
reaction energy: -36.1 ± 0.6 kcal/mol
barrier: 75.2 ± 0.7 kcal/mol


reactant: SNOCC1CC1
product: N=S.OCC1CC1
reaction energy: -1.8 ± 2.1 kcal/mol
barrier: 37.1 ± 0.5 kcal/mol

reactant: SNOCC1CC1
product: C=CCC[NH+]([O-])S
reaction energy: 9.0 ± 0.5 kcal/mol
barrier: 61.9 ± 0.5 kcal/mol


reactant: CC1C=C(COCl)C1
product: C=C(/C=C/C)COCl
reaction energy: -10.4 ± 0.6 kcal/mol
barrier: 33.5 ± 0.6 kcal/mol

reactant: CC1C=C(COCl)C1
product: C=C1C=C(C)C1.OCl
reaction energy: 13.4 ± 0.6 kcal/mol
barrier: 73.0 ± 0.6 kcal/mol